Lowest calculated barriers found (gas phase, no zero-point energy; products apart)

**CC#CNC(=O)NCCO**

| product | reaction energy (eV) | barrier (eV) |
|---|---|---|
| CC#C/N=C(/O)NCCO | +0.39 ± 0.03 | 1.84 ± 0.03 |
| CC#C/N=C(\[O-])[NH2+]CCO | +0.99 ± 0.03 | 2.02 ± 0.03 |
| CC#CN.O=C=NCCO | +1.00 ± 0.03 | 2.37 ± 0.03 |
| C=CNC(=O)NC#CC.O | +0.53 ± 0.03 | 3.03 ± 0.03 |
| CC=C=NC(=O)NCCO | -0.31 ± 0.03 | 3.19 ± 0.03 |
| C=CO.CC#CNC(N)=O | +0.62 ± 0.03 | 3.63 ± 0.03 |
| C=O.CC#CNC(=O)NC | +1.03 ± 0.03 | 4.90 ± 0.03 |

* * *

**O=C(Nc1ccc(C(F)(F)F)cc1)Nc1ccco1**

| product | reaction energy (eV) | barrier (eV) |
|---|---|---|
| Nc1ccco1.O=C=Nc1ccc(C(F)(F)F)cc1 | +0.92 ± 0.06 | 2.07 ± 0.06 |
| O=C(Nc1ccc(C(F)(F)F)cc1)N1[C@H]2C=CO[C@H]21 | +1.29 ± 0.06 | 3.01 ± 0.06 |

* * *

**O=C(Nc1ccc(C(F)(F)F)cc1)Nc1cccs1**

| product | reaction energy (eV) | barrier (eV) |
|---|---|---|
| [O-]/C(=N\c1cccs1)[NH2+]c1ccc(C(F)(F)F)cc1 | +1.33 ± 0.06 | 2.11 ± 0.06 |

* * *

**O=C(O)NC(=O)NC1CC1**

| product | reaction energy (eV) | barrier (eV) |
|---|---|---|
| N=C(O)O.O=C=NC1CC1 | +1.82 ± 0.03 | 1.83 ± 0.03 |
| O=C(O)/N=C(/O)NC1CC1 | +0.57 ± 0.03 | 1.83 ± 0.03 |
| O=C(O)N/C(O)=N\C1CC1 | +0.96 ± 0.03 | 2.36 ± 0.03 |
| NC(=O)NC1CC1.O=C=O | +0.05 ± 0.03 | 2.39 ± 0.03 |
| O.O=C=NC(=O)NC1CC1 | +1.15 ± 0.03 | 2.74 ± 0.03 |
| NC(=O)O.O=C=NC1CC1 | +1.01 ± 0.03 | 2.75 ± 0.03 |
| CC/C=N/C(=O)NC(=O)O | -0.02 ± 0.03 | 3.39 ± 0.03 |

* * *

**COc1ccc(NC(=O)NCC#N)cc1**

| product | reaction energy (eV) | barrier (eV) |
|---|---|---|
| COc1ccc([NH2+]/C([O-])=N/CC#N)cc1 | +1.29 ± 0.05 | 2.09 ± 0.05 |
| COc1ccc(N=C=O)cc1.N#CCN | +0.91 ± 0.05 | 2.16 ± 0.05 |

* * *

**O=C(NCF)NCCl**

| product | reaction energy (eV) | barrier (eV) |
|---|---|---|
| C=NC(=O)NCF.Cl | +0.96 ± 0.02 | 1.61 ± 0.03 |
| O/C(=N/CCl)NCF | +0.63 ± 0.02 | 1.99 ± 0.02 |
| O/C(=N/CF)NCCl | +0.68 ± 0.02 | 2.05 ± 0.02 |
| C=NC(=O)NCCl.F | +0.83 ± 0.02 | 2.33 ± 0.03 |
| [O-]/C(=N\CCl)[NH2+]CF | +1.54 ± 0.02 | 2.36 ± 0.02 |
| NCCl.O=C=NCF | +1.08 ± 0.02 | 2.36 ± 0.02 |
| C=N.O=C(F)NCCl | +1.05 ± 0.02 | 2.54 ± 0.02 |
| N=C(NCF)OCCl | +0.96 ± 0.02 | 3.50 ± 0.02 |